Calculated reaction energies (gas phase, no zero-point energy; products apart; from a machine-learned potential)

reaction, reaction energy (kJ/mol)
C/C=N\CC1(C)C=C=NC1>>C=N[C]/C=C(/C)C/N=C\C  -89 ± 9
C/C=N\CC1(C)C=C=NC1>>C=NC(C)C1=NCC(C)=C1  -308 ± 9
CCC(C)/C(CSN)=N/S>>CCC(C)/C(CSN)=[NH+]/[S-]  +19 ± 3
CCC(C)/C(CSN)=N/S>>C=C(NS)C(C)CC.N=S  +198 ± 3
CCC(C)/C(CSN)=N/S>>CCC(C)/C(C=S)=N/S.N  +45 ± 3
CCC(C)/C(CSN)=N/S>>C/C=C(/CSN)NS.C=C  +145 ± 3
CCC(C)/C(CSN)=N/S>>CCC(C)C#[N+][S-].CSN  +101 ± 3